Calculated relative energies of isomers, kcal/mol (gas phase, no zero-point energy; best shapes found; from a machine-learned potential, ±0.6 kcal/mol)

| isomer | energy |
|---|---|
| CC(=[NH2+])Cl | 0 |
| C=C([NH3+])Cl | 18 |
| ClC1C[NH2+]1 | 27 |

---

| isomer | energy |
|---|---|
| CC(=O)C(N)CC=O | 0 |
| CC(O)/C(N)=C\C=O | 2 |
| CC(=O)/C(N)=C\CO | 8 |
| C/C(O)=C(N)/C=C\O | 10 |

---

| isomer | energy |
|---|---|
| CCC(C)(Cl)C(=S)Cl | 0 |
| CCC(Cl)(Cl)C(C)=S | 3 |
| CC[C@@]1(Cl)S[C@]1(C)Cl | 3 |
| C/C=C(\Cl)C(C)(S)Cl | 5 |
| CC/C(SCl)=C(\C)Cl | 6 |
| C=C(Cl)C(S)(Cl)CC | 7 |

---

| isomer | energy |
|---|---|
| C=C(F)N1[C@@H](O)CC[C@H]1OC | 0 |
| COC/N=C(/F)CC/C=C/O | 14 |
| C=CC(O)N(COC)C(=C)F | 25 |
| C=C(F)N(COC)[C@@H]1O[C@H]1C | 34 |

---

| isomer | energy |
|---|---|
| CC(C)=C(Cl)C(C)O | 0 |
| C/C(Cl)=C(\C)C(C)O | 0 |
| CC(C)[C@@]1(Cl)O[C@@H]1C | 8 |

---

| isomer | energy |
|---|---|
| O=C(S)C1=CCS1 | 0 |
| CSC(=C=O)C=S | 3 |
| O=C=CSCC=S | 10 |
| O=C1S/C1=C\CS | 13 |
| O=C=C1SCC1S | 16 |
| OC#CSCC=S | 42 |

---

| isomer | energy |
|---|---|
| [NH2+]=CCB(O)O | 0 |
| OB1CC(O)[NH2+]1 | 38 |
| N=CCB(O)[OH2+] | 55 |

---

| isomer | energy |
|---|---|
| CC(=O)CCC(=[NH2+])C1CC1 | 0 |
| CC1=CCC([NH3+])(C2CC2)O1 | 14 |
| CC(=[OH+])CCC(N)=C1CC1 | 40 |

---

| isomer | energy |
|---|---|
| N[C@@H]1CCN[C@@H]1Br | 0 |
| NC1(Br)CCNC1 | 2 |
| N[C@@H]1CNC[C@@H]1Br | 8 |

---

| isomer | energy |
|---|---|
| F/C=C(/Cl)[C@@H]1[C@@H](Cl)[C@@]12C[C@H]2F | 0 |
| FC/C(Cl)=C/[C@@H](Cl)C1=C[C@H]1F | 2 |
| FC[C@@H](Cl)[C@@H]1[C@@H](Cl)[C@]12C=C2F | 27 |